[R]C(C)C#N: computed barriers for 16 substituents R (electronic energies, gas phase; closed-shell steps only; lowest routes found)

R = cyclopropyl: CC(C#N)C1CC1 → CC(=C=N)C1CC1

barrier, kcal/mol
CC(C#N)C=O → CC(=C=N)C=O: 80.3 ± 0.4
COC(=O)C(C)C#N → COC(=O)C(C)=C=N: 83.0 ± 0.6
CC(C#N)C(N)=O → CC(=C=N)C(N)=O: 86.0 ± 0.5
CC([SiH3])C#N → CC([SiH3])=C=N: 87.0 ± 0.3
CC(C#N)B(O)O → CC(=C=N)B(O)O: 87.9 ± 0.5
CC(C#N)[Si](C)(C)C → CC(=C=N)[Si](C)(C)C: 88.2 ± 0.6
CC(C#N)CF → CC(=C=N)CF: 90.2 ± 0.4
CC(C#N)P(C)C → CC(=C=N)P(C)C: 90.7 ± 0.5
CC(C#N)C1CC1 → CC(=C=N)C1CC1: 90.9 ± 0.5
COCC(C)C#N → COCC(C)=C=N: 91.6 ± 0.5
CC(C#N)CO → CC(=C=N)CO: 92.4 ± 0.4
CC(C)C(C)C#N → CC(=C=N)C(C)C: 92.8 ± 0.5
CCC(C)C#N → CCC(C)=C=N: 92.9 ± 0.4
CCC#N → CC=C=N: 93.3 ± 0.3
CC(C#N)CCO → CC(=C=N)CCO: 94.3 ± 0.5
CC(=O)CC(C)C#N → CC(=O)CC(C)=C=N: 95.6 ± 0.6